Calculated barriers (electronic energies, gas phase; relative to separate molecules; ±0.6 kcal/mol)

reaction, barrier (kcal/mol)
N=CCl.c1cc[nH]c1 -> Cl[C@@H]1N[C@@H]2C=C[C@H]1N2 | 30
N=CCl.c1cc[nH]c1 -> Cl[C@@H]1N[C@H]2C=C[C@@H]1N2 | 31
N=CCl.c1cc[nH]c1 -> N=C(Cl)C1C=CCN1 | 50